Calculated reactions, lowest barriers found (gas phase, electronic energies; relative to separate molecules; ±0.8 kcal/mol)

Reactions of C[C@@H]1OC[C@H]1S.O=C(P)C1=CC1
- C[C@@H]1OC[C@H]1S[C@@H]1C/C1=C(/O)P: energy change -29.6 kcal/mol, barrier 17.7 kcal/mol
- C[C@@H]1OC[C@H]1S[C@@H]1C[C@H]1C(=O)P: energy change -52.3 kcal/mol, barrier 36.2 kcal/mol
- C[C@]1([C@@H]2C/C2=C(/O)P)OC[C@H]1S: energy change -36.1 kcal/mol, barrier 57.7 kcal/mol